Computed reactions and their energies (electronic energies, gas phase; products apart; closed-shell steps only; from a machine-learned potential, ±2 kJ/mol)

reaction, reaction energy (kJ/mol)
CC1=CC(C)OB1>>C=C/C=C(/C)BO  43
CC1=CC(C)OB1>>C[C@@H]1BO[C@H]2C[C@@H]12  79
C=C(C(=N)O)C(C)Cl>>C=C(C(N)=O)C(C)Cl  -52
C=C(C(=N)O)C(C)Cl>>CC(Cl)C1=C(O)NC1  101
C=C(C(=N)O)C(C)Cl>>C=C(C#N)C(C)Cl.O  37
C=C(C(=N)O)C(C)Cl>>C[C@@H](Cl)[C@@]1(C)NC1=O  75
C=C(C(=N)O)C(C)Cl>>C[C@@H](Cl)[C@]1(C)OC1=N  87
C=C(C(=N)O)C(C)Cl>>C[C@@H](Cl)[C@]1(C)N=C1O  109